Loss of hydrogen cyanide, calculated barrier and reaction energy (gas phase, no zero-point energy; products apart; closed-shell steps only; ±0.6 kcal/mol)

barrier, reaction energy in kcal/mol
- C=NC1(OC)C=CS1 → C#N.COC1=CCS1: 49.3, +0.4
- CC1(C=N)C=C(F)CO1 → C#N.CC1C=C(F)CO1: 99.2, +10.7
- C=C=C(Br)C(C)(C)C=N → C#N.C=CC(Br)=C(C)C: 37.1, -6.2
- N=CC/N=C/CCl → C#N.C=NCCCl: 45.8, +10.4
- C=NC/C=C/SC=S → C#N.C=CCSC=S: 49.0, +3.5